Partners for C=C/C=C/COC: lowest calculated barriers found (electronic energies, gas phase; reactants and products apart; closed-shell steps only; ±0.02 eV)

barrier and reaction energy in eV
methylborane → CBCC/C=C/COC   -0.16   -1.28
performic acid → COC/C=C/C1CO1.O=CO   0.84   -2.00
hydrogen peroxide → C/C=C\C(COC)OO   2.04   -0.69
hydrogen bromide → C/C=C\C(Br)COC   0.77   -0.78
ammonia → C/C=C\C(N)COC   1.87   -0.60
cyclopentadiene → C=C[C@@H]1[C@@H](COC)[C@@H]2C=C[C@H]1C2   0.86   -1.08